Lowest calculated barriers found (gas phase, no zero-point energy; closed-shell steps only; ±0.6 kcal/mol)

{
 "reactant": "NCP1CC(N)=CO1",
 "reactions_kcal_mol": [
  {
   "product": "NC1=CO[PH]2(CN2)C1",
   "barrier": 55.4,
   "reaction_energy": 31.6
  },
  {
   "product": "NC12COP(CN1)C2",
   "barrier": 60.5,
   "reaction_energy": -10.9
  },
  {
   "product": "N[C@H]1CP2CN[C@H]1O2",
   "barrier": 68.9,
   "reaction_energy": -14.1
  },
  {
   "product": "N=C1COP(CN)C1",
   "barrier": 70.3,
   "reaction_energy": -2.0,
   "type": "[1,3] hydrogen shift"
  },
  {
   "product": "CP(CN)OC=C=N",
   "barrier": 106.3,
   "reaction_energy": 31.2
  }
 ]
}